Loss of hydrogen cyanide, calculated barrier and reaction energy (electronic energies, gas phase; products apart; closed-shell steps only; machine-learned potential)

(barrier, reaction energy; kcal/mol)
CCC(C=N)/C(C)=N/SN → C#N.CC/C=C(\C)NSN: 39.4 ± 0.7, 16.6 ± 0.7
C=NCC#CN → C#N.C=C=CN: 43.4 ± 0.4, 0.2 ± 0.4
CC#CC(C)C=N → C#N.CC=C=CC: 43.6 ± 0.5, 11.0 ± 0.5
N=CC1(N)OCOC1=S → C#N.NC1=C(S)OCO1: 45.1 ± 0.6, 24.1 ± 0.6
C=NNC(=O)C(C)(N)CC → C#N.CCC(C)(N)C(=N)O: 50.9 ± 0.7, -2.5 ± 0.7
CC(C)=NC(=O)C#N → C#N.C=C(C)N=C=O: 53.1 ± 0.6, 9.9 ± 0.6
CCC1=C(O)C(C#N)C1 → C#N.C/C=C1/CC=C1O: 78.7 ± 0.7, 29.6 ± 0.6
CC#CC(C)C=N → C#N.CC#CCC: 98.1 ± 0.6, 8.9 ± 0.5
CC1=CC[C@]2(C=N)C[C@@]1(C)S2 → C#N.CC1=CC[C@@H]2C[C@@]1(C)S2: 105.0 ± 2.1, 12.3 ± 0.8